Isomers by computed energy, kcal/mol (gas phase, no zero-point energy; best shapes found; from a machine-learned potential)

isomer,energy
COCC(=[NH2+])c1cccs1,0.0
CO/C=C(/[NH3+])c1cccs1,19.9 ± 0.7
COCC(=N)C1=[S+]C=CC1,42.1 ± 0.7
C[OH+]CC(=N)c1cccs1,42.7 ± 0.7
COCC(=N)c1ccc[sH+]1,50.8 ± 0.7

isomer,energy
N=C(C=O)NCO,0.0
OCNC1=CON1,72.4 ± 0.5
OCNC1[C]ON1,111.9 ± 0.5

isomer,energy
CSC(C)=[NH2+],0.0
CSCC=[NH2+],13.4 ± 0.3
C=C([NH3+])SC,23.4 ± 0.3
C[SH+]C(C)=N,33.8 ± 0.4

isomer,energy
C[C@H]1CC=N[C@H](O)C1=S,0.0
CC(C=S)C/C=N\C=O,9.4 ± 0.6
CC(CC=N)C(=S)C=O,9.8 ± 0.6